Isomers by computed energy, kcal/mol (gas phase, no zero-point energy; best shapes found)

C=C(/C=C/CN)S(C)(=O)=O < CS(=O)(=O)C1=CC(CN)C1 < C=C(/C=C/CN)S(=C)(=O)O
0.0, 10.5 ± 0.7, 47.4 ± 0.7

C=CC(OC(=O)CS(C)=O)Oc1ccccc1 < C/C=C(/OC(=O)CS(C)=O)Oc1ccccc1 < CS(=O)CC1(O)CC=C(Oc2ccccc2)O1
0.0, 1.1 ± 1.2, 3.5 ± 1.2

[O-][N+]1=CC=C(c2ccncc2)CO1 < C=C(/C=C\ON=O)c1ccncc1 < C=C(/C=C\[N+](=O)[O-])c1ccncc1 < [O-][N+]1=C[C@H]2C[C@@]2(c2ccncc2)O1 < C=C(C=C=[N+]([O-])O)c1ccncc1
0.0, 0.8 ± 0.9, 3.4 ± 0.9, 10.8 ± 0.9, 36.0 ± 0.9

C/C([O-])=C/C(=O)CCl < CC(=O)C/C([O-])=C/Cl < CC(=O)C/C([O-])=C\Cl < C=C([O-])CC(=O)CCl
0.0, 14.1 ± 0.6, 16.5 ± 0.6, 19.6 ± 0.6

CS[C@H]1S[C@@H](F)[C@H]1C(N)=O < CS[C@H]1S[C@@H](F)[C@H]1C(=N)O < C[S+]1[CH-]C(C(N)=O)C(F)S1 < CSC1[SH+]C(F)/C1=C(/N)[O-]
0.0, 12.3 ± 0.7, 23.4 ± 0.7, 58.6 ± 0.7

CC/C=C(/C)S < CCC(C)C=S < C=C(CC)CS < CCCCC=S < CCC1(S)CC1 < CC[C@H]1C[C@H]1S
0.0, 1.6 ± 0.4, 2.6 ± 0.4, 3.0 ± 0.4, 8.8 ± 0.4, 10.2 ± 0.4